Addition: 15 computed examples (gas phase, electronic energies; relative to separate molecules; closed-shell steps only; from a machine-learned potential)

barrier in kJ/mol
C1C2=C1S2.OCC1(S)C=C1>>OCC1(S[C@]23C[C@H]2S3)C=C1  36 ± 9
COC(C)N=O.O/C=C(/S)CO>>COC(C)[NH+]([O-])S/C(=C/O)CO  71 ± 9
BC/C=C(/C)F.C=C1BCCO1>>BCC([BH-]1CC[O+]=C1C)C(=C)F  72 ± 4
C/C(O)=C(\N)Br.OC1C=CC1>>CC(=O)[C@](N)(Br)[C@@H]1C[C@H](O)C1  85 ± 3
CC1(F)CNP1.N=NC1C=CC1>>C[C@]1(F)CNP1N(N)[C@@H]1C=CC1  94 ± 4
O=C1OC=C2CN12.O=CC(=O)O>>O=CC(=O)OC12COC(=O)N1C2  99 ± 4
C#CN(C)N=C.CS/C=N/CN>>C=NN(C)C(=C)C(/N=C/N)SC  144 ± 4
O=C=C1N=N1.SCO/C=N\S>>O=C(C1=NN1)/C(=N/S)OCS  170 ± 5
C/N=C(\O)C=S.F[C@H]1C[C@]1(F)Cl>>CN/C(O)=C\S[C@]1(F)C[C@]1(F)Cl  182 ± 4
C/C(Cl)=C/P.O=CNNCO>>C[C@H](Cl)[C@@H](P)O/C=N\NCO  191 ± 3
C1SP2CNN12.C=CCSC=S>>S=CSCCCN1CP2SCN12  192 ± 4
C=C(N)/N=N/C.N#CC(N)Cl>>C=C(/N=N/C)NC(=N)C(N)Cl  216 ± 3
C=C(C)SOS.N=CC(Br)CO>>C[C@H](C[C@](Br)(C=N)CO)SOS  295 ± 4
OC#CCO.P[C@H]1C[C@]12CO2>>OC/C=C(/O)[C@H]1[C@H](P)[C@@]12CO2  299 ± 9
CN(N)CCS.C[C@H]1C(=N)[C@@H]1C>>C[C@@H]1[C@@H](C)C1(N)[C@@H](S)CN(C)N  343 ± 4